Hydrogen transfer between molecules, calculated (gas phase, no zero-point energy; relative to separate molecules; products in contact)

(barrier, reaction energy; kcal/mol)
C=C=C(N)N=C.CNC#CO>>C=CC(N)=[N+]=C.CNC#C[O-]  7.2 ± 0.8  -17.4 ± 2.2
CN1OC1(F)S.S=NC1C=N1>>CN1OC1(F)[S-].S=[NH+]C1C=N1  8.3 ± 2.1  3.4 ± 2.1
C=C(S)CC=N.N=NC(N)N>>C=C([S-])CC=N.N=[NH+]C(N)N  16.4 ± 0.8  5.8 ± 0.8
C=C(CF)N=N.SC1=C2CC2=CO1>>C=C(CF)N=[N-].[SH+]=C1OCC2=C1C2  34.4 ± 2.2  21.4 ± 2.2